Calculated start, saddle point and product (gas phase, no zero-point energy; from a machine-learned potential, ±0.03 eV)

C#CCC(=C=C)/C=C/N → C#CC1(/C=C/N)CC1=C

Start (Å)
C -1.44 -2.94 1.01
C -0.82 -1.96 1.36
C -0.08 -0.77 1.77
C 0.09 0.23 0.65
C -0.42 1.44 0.78
C -0.92 2.64 0.92
C 0.83 -0.22 -0.53
C 0.69 0.32 -1.75
N 1.46 0.01 -2.86
H -1.99 -3.79 0.71
H 0.91 -1.08 2.12
H -0.58 -0.30 2.61
H -1.92 2.87 0.57
H -0.36 3.43 1.40
H 1.52 -1.04 -0.39
H -0.03 1.11 -1.91
H 0.98 0.06 -3.74
H 2.00 -0.84 -2.78

Saddle point (Å), 2.13 eV above the start
C -2.13 -1.15 0.91
C -0.97 -1.48 1.33
C 0.35 -0.97 1.75
C 0.46 0.13 0.73
C -0.45 1.13 0.82
C -1.66 1.47 0.76
C 1.24 -0.13 -0.46
C 1.11 0.58 -1.60
N 1.89 0.44 -2.73
H -3.07 -1.68 0.86
H 1.15 -1.70 1.65
H 0.30 -0.63 2.78
H -2.21 0.09 0.58
H -2.35 2.26 1.02
H 1.97 -0.93 -0.42
H 0.38 1.38 -1.65
H 1.48 0.74 -3.59
H 2.40 -0.42 -2.81

Product (Å), 0.28 eV from the start
C -1.88 -2.09 0.59
C -0.89 -1.29 0.92
C 0.23 -0.95 1.79
C -0.12 -0.07 0.56
C -0.73 1.20 0.84
C -1.24 2.27 1.07
C 0.78 -0.15 -0.62
C 1.08 0.89 -1.40
N 1.99 0.86 -2.46
H -2.11 -2.97 1.18
H 1.15 -1.53 1.72
H 0.03 -0.52 2.76
H -2.50 -1.87 -0.27
H -1.70 3.21 1.28
H 1.20 -1.13 -0.82
H 0.66 1.86 -1.20
H 1.76 1.48 -3.22
H 2.20 -0.06 -2.80

Bond lengths, start to saddle to product (Å; atoms in order): C6–H13 1.08, 1.50, 4.53; C1–H13 5.85, 1.29, 1.08; C2–C4 2.48, 2.24, 1.48


C=C/C(CN)=C(\N)Cl → C/C=C(/CN)C(=N)Cl ([1,5] hydrogen shift)

Start (Å)
C 0.69 2.17 -0.65
C 0.45 1.22 0.26
C -0.29 -0.03 0.10
C -0.99 -0.57 1.33
N -0.21 -1.50 2.15
C -0.27 -0.73 -1.06
N 0.34 -0.38 -2.25
Cl -1.11 -2.24 -1.19
H 0.30 2.13 -1.65
H 1.24 3.06 -0.37
H 0.81 1.39 1.27
H -1.91 -1.06 1.05
H -1.26 0.27 1.97
H 0.04 -2.31 1.58
H 0.67 -1.07 2.43
H 0.64 -1.17 -2.79
H 1.09 0.30 -2.12

Saddle point (Å), 1.18 eV above the start
C 0.99 1.83 -0.87
C 0.33 1.18 0.20
C -0.45 0.04 0.11
C -1.08 -0.55 1.35
N -0.27 -1.50 2.12
C -0.32 -0.70 -1.08
N 0.28 -0.24 -2.15
Cl -0.81 -2.38 -1.06
H 0.36 2.18 -1.69
H 1.77 2.53 -0.61
H 0.57 1.50 1.22
H -2.02 -1.04 1.09
H -1.34 0.28 2.02
H -0.06 -2.31 1.55
H 0.62 -1.07 2.36
H 0.59 -0.97 -2.78
H 1.06 0.71 -1.70

Product (Å), -0.25 eV from the start
C 1.14 1.86 -0.85
C 0.33 1.15 0.19
C -0.30 -0.04 0.10
C -1.03 -0.59 1.31
N -0.29 -1.57 2.11
C -0.28 -0.81 -1.16
N -0.02 -0.34 -2.29
Cl -0.71 -2.53 -0.98
H 0.49 2.36 -1.56
H 1.78 2.60 -0.37
H 0.22 1.66 1.14
H -1.97 -1.04 1.01
H -1.27 0.25 1.95
H -0.14 -2.41 1.57
H 0.62 -1.20 2.34
H -0.06 -1.05 -3.02
H 1.74 1.17 -1.43

Bond lengths, start to saddle to product (Å; atoms in order): N7–H17 1.01, 1.31, 2.48; C1–H17 2.42, 1.39, 1.09


O[C@@H](Cl)[C@@]1(Cl)CCOCS1 → Cl.OC(Cl)C1=CCOCS1 (loss of hydrogen chloride)

Start (Å)
O 1.80 1.30 1.84
C 0.49 0.88 1.84
Cl -0.59 2.08 2.63
C -0.03 0.52 0.44
Cl 0.20 1.98 -0.61
C 0.83 -0.61 -0.12
C 0.34 -1.14 -1.47
O -0.97 -1.66 -1.40
C -1.90 -0.65 -1.12
S -1.76 0.05 0.55
H 1.85 2.08 1.26
H 0.44 -0.01 2.46
H 0.80 -1.43 0.60
H 1.85 -0.26 -0.22
H 0.98 -1.96 -1.78
H 0.39 -0.35 -2.22
H -1.80 0.17 -1.84
H -2.89 -1.08 -1.18

Saddle point (Å), 1.63 eV above the start
O 1.61 1.13 1.94
C 0.38 0.58 2.05
Cl -0.83 1.69 2.84
C -0.17 0.09 0.71
Cl 1.33 2.50 -0.69
C 0.80 -0.46 -0.20
C 0.30 -1.18 -1.45
O -1.03 -1.67 -1.29
C -1.94 -0.64 -1.19
S -1.77 0.30 0.39
H 1.62 1.77 1.17
H 0.42 -0.28 2.71
H 1.60 -0.96 0.34
H 1.24 0.57 -0.53
H 0.91 -2.05 -1.66
H 0.33 -0.51 -2.31
H -1.84 0.09 -1.99
H -2.94 -1.06 -1.16

Product (Å), 0.62 eV from the start
O 1.67 0.68 2.00
C 0.31 0.54 1.91
Cl -0.50 2.18 2.00
C -0.20 -0.19 0.69
Cl 1.88 2.92 -0.57
C 0.64 -0.65 -0.25
C 0.25 -1.47 -1.44
O -1.08 -1.94 -1.42
C -1.99 -0.92 -1.11
S -1.93 -0.45 0.64
H 1.98 1.18 1.23
H -0.03 0.04 2.82
H 1.69 -0.44 -0.16
H 0.81 2.98 0.16
H 0.87 -2.36 -1.48
H 0.43 -0.89 -2.35
H -1.79 -0.02 -1.70
H -2.99 -1.29 -1.30

Changing bonds at start, saddle and product (Å; atoms numbered as listed): C4–Cl5 1.81, 3.17, 3.95; C6–H14 1.09, 1.16, 3.65; Cl5–H14 2.82, 1.95, 1.29